Easiest reactions found, calculated (electronic energies, gas phase; products apart; closed-shell steps only)

C[C@]1(Cl)O[C@H]1S

| product | reaction energy (kJ/mol) | barrier (kJ/mol) | kind |
|---|---|---|---|
| CC(S)(Cl)C=O | -71 ± 2 | 201 ± 2 |  |
| CC(Cl)C(=O)S | -117 ± 2 | 236 ± 9 |  |
| C=C(Cl)C(O)S | -31 ± 2 | 268 ± 2 |  |


CC1=C(O)N(C)CSC1

| product | reaction energy (kJ/mol) | barrier (kJ/mol) | kind |
|---|---|---|---|
| CC1=C([O-])[NH+](C)CSC1 | 86 ± 3 | 161 ± 3 | [1,3] hydrogen shift |
| C=C(C)/C(O)=[N+](/C)C[S-] | 142 ± 3 | 182 ± 3 | ring opening |
| CC1CSCN(C)C1=O | -81 ± 3 | 202 ± 3 | [1,3] hydrogen shift |
| C=C(C)C(O)N(C)C=S | 18 ± 3 | 302 ± 3 |  |
| CC1(C)CSCN=C1O | -72 ± 3 | 309 ± 9 | [1,3] shift of a group |
| C/N=C(O)/C(C)=C\SC | 17 ± 3 | 352 ± 9 |  |


CC[C@]1(C)CCC[C@]1(C)F

| product | reaction energy (kJ/mol) | barrier (kJ/mol) | kind |
|---|---|---|---|
| C=C1CCCC1(C)CC.F | 73 ± 3 | 237 ± 3 | loss of hydrogen fluoride |


C=C(CO)C(C)CS

| product | reaction energy (kJ/mol) | barrier (kJ/mol) | kind |
|---|---|---|---|
| C/C=C(/C)CO.C=S | 107 ± 2 | 169 ± 2 |  |
| C[C@H](CS)[C@]1(C)CO1 | 23 ± 2 | 274 ± 2 |  |
| C=C(C)C(=C)CO.S | 65 ± 2 | 281 ± 2 | loss of hydrogen sulfide |
| C=C(CC)CO.C=S | 110 ± 2 | 338 ± 2 |  |